Substituent effects on [R]CN=C=O with phosphaethene (addition), calculated (gas phase, no zero-point energy; relative to separate molecules; lowest routes found)

R = dimethylphosphino: C=P.CP(C)CN=C=O → C=PO/C=N/CP(C)C

| R | barrier (kJ/mol) | reaction energy (kJ/mol) |
|---|---|---|
| dimethylphosphino | 197 ± 3 | -56 ± 3 |
| methoxy | 196 ± 2 | -53 ± 2 |
| trifluoromethoxy | 192 ± 3 | -65 ± 3 |
| H | 192 ± 2 | -54 ± 2 |
| ethyl | 198 ± 2 | -53 ± 2 |
| bromo | 191 ± 2 | -58 ± 2 |
| chloro | 186 ± 2 | -57 ± 2 |
| 4-methylphenyl | 189 ± 4 | -53 ± 4 |